Lowest calculated barriers found (gas phase, electronic energies; products apart; closed-shell steps only)

Reactant: CC1(C(=O)F)NO1
Product: CNC(=O)C(=O)F
Barrier: 41.8 ± 2.1 kcal/mol
Reaction energy: -58.5 ± 0.5 kcal/mol

Reactant: CC1(C(=O)F)NO1
Product: C=C(NO)C(=O)F
Barrier: 68.8 ± 0.5 kcal/mol
Reaction energy: -7.2 ± 0.5 kcal/mol

Reactant: CC1(C(=O)F)NO1
Product: CC1(F)NOC1=O
Barrier: 71.7 ± 0.5 kcal/mol
Reaction energy: -4.5 ± 0.5 kcal/mol

Reactant: CCC(C)(CS)CCN
Product: C=CC(C)(CC)CS.N
Barrier: 72.7 ± 0.6 kcal/mol
Reaction energy: +13.2 ± 0.6 kcal/mol

Reactant: CCC(C)(CS)CCN
Product: C=S.CCC(C)CCN
Barrier: 78.9 ± 0.7 kcal/mol
Reaction energy: +27.9 ± 0.6 kcal/mol

Reactant: CCC(C)(CS)CCN
Product: CCC(C)(S)CCCN
Barrier: 85.5 ± 0.6 kcal/mol
Reaction energy: -0.8 ± 0.6 kcal/mol

Reactant: CCC(C)(CS)CCN
Product: CCCC(C)(S)CCN
Barrier: 86.2 ± 0.6 kcal/mol
Reaction energy: -0.7 ± 0.6 kcal/mol

Reactant: O=C(O)[C@@H]1CC[C@@H](c2ccc(Cl)cc2)CC1
Product: Clc1ccc(C2CCCCC2)cc1.O=C=O
Barrier: 77.7 ± 1.1 kcal/mol
Reaction energy: -3.1 ± 1.1 kcal/mol

Reactant: C/C=C(\C)CBCCO
Product: C/C=C(\C)C[BH2-]CC=[OH+]
Barrier: 25.8 ± 0.6 kcal/mol
Reaction energy: +24.1 ± 0.6 kcal/mol

Reactant: C/C=C(\C)CBCCO
Product: C=CBC/C(C)=C/C.O
Barrier: 54.4 ± 0.6 kcal/mol
Reaction energy: +10.1 ± 0.6 kcal/mol

Reactant: C/C=C(\C)CBCCO
Product: C/C=C(\C)CBOCC
Barrier: 59.7 ± 0.6 kcal/mol
Reaction energy: -34.2 ± 0.6 kcal/mol

Reactant: C=C[C@H]1[C@H]2S[C@]12O
Product: C=C/C=C/C(O)=S
Barrier: 22.4 ± 0.5 kcal/mol
Reaction energy: -51.1 ± 0.5 kcal/mol

Reactant: CCON1B(O)C1C
Product: CC=O.CCN=BO
Barrier: 31.5 ± 0.6 kcal/mol
Reaction energy: -43.4 ± 0.6 kcal/mol

Reactant: CCON1B(O)C1C
Product: CCON(B=O)CC
Barrier: 52.8 ± 0.6 kcal/mol
Reaction energy: -29.0 ± 0.6 kcal/mol

Reactant: CCON1B(O)C1C
Product: CC1=NB1O.CCO
Barrier: 52.8 ± 0.6 kcal/mol
Reaction energy: -28.0 ± 0.6 kcal/mol

Reactant: O=[N+]([O-])[C@@H]1CC[C@H](C(F)F)CC1
Product: FC(F)C1CC=CCC1.O=NO
Barrier: 50.3 ± 0.8 kcal/mol
Reaction energy: +19.7 ± 0.8 kcal/mol

Reactant: O=[N+]([O-])[C@@H]1CC[C@H](C(F)F)CC1
Product: [O-][N+](O)=C1CCC(C(F)F)CC1
Barrier: 68.5 ± 0.8 kcal/mol
Reaction energy: +12.2 ± 0.8 kcal/mol

Reactant: O=[N+]([O-])[C@@H]1CC[C@H](C(F)F)CC1
Product: O=NO[C@@H]1CC[C@H](C(F)F)CC1
Barrier: 68.6 ± 0.9 kcal/mol
Reaction energy: +1.4 ± 0.8 kcal/mol